[R]NC(=O)NC(F)F ([1,3] hydrogen shift): computed barriers against R (gas phase, electronic energies; closed-shell steps only; lowest routes found; ±3 kJ/mol)

R = chloro: O=C(NCl)NC(F)F → O/C(=N/C(F)F)NCl

| R | barrier (kJ/mol) | reaction energy (kJ/mol) |
|---|---|---|
| H | 189 | 49 |
| aminomethyl | 196 | 62 |
| trifluoromethyl | 202 | 60 |
| chloro | 209 | 66 |
| methoxy | 215 | 72 |